Isomers, calculated energies in kJ/mol (electronic energies, gas phase; best shapes found; machine-learned potential, ±3 kJ/mol)

| isomer | energy |
|---|---|
| OC1=C(C(F)Br)CCC1 | 0 |
| CCC/C(=C\F)C(=O)Br | 2 |
| C=C(C(=O)CC)C(F)Br | 36 |
| CCCC(=C=O)C(F)Br | 54 |
| C[C@H]1C[C@]1(C=O)[C@H](F)Br | 65 |